Computed reactant, transition state and product (electronic energies, gas phase; ±0.02 eV)

C=C(C)[C@@H]1[C@H](CC)OP1F → C=C(C)/C=C\CC.O=PF (retro-[2+2] cycloaddition)

22
reactant, positions in Å
C -0.610 2.561 0.450
C -0.594 1.283 0.839
C -1.860 0.561 1.210
C 0.707 0.545 0.948
C 0.989 -0.539 -0.132
C 0.175 -0.560 -1.398
C 0.531 -1.755 -2.272
O 0.716 -1.704 0.712
P 0.774 -0.892 2.130
F 2.349 -0.836 2.412
H 0.305 3.088 0.215
H -1.538 3.108 0.359
H -1.880 0.364 2.284
H -2.735 1.154 0.956
H -1.938 -0.408 0.715
H 1.533 1.245 1.064
H 2.052 -0.552 -0.380
H -0.887 -0.569 -1.157
H 0.372 0.377 -1.925
H 1.583 -1.731 -2.554
H 0.347 -2.686 -1.739
H -0.062 -1.762 -3.185

22
transition state, 1.45 eV above the reactant
C -0.502 2.738 0.531
C -0.578 1.422 0.750
C -1.891 0.756 1.055
C 0.680 0.617 0.780
C 0.977 -0.355 -0.214
C 0.122 -0.706 -1.368
C 0.651 -1.871 -2.185
O 0.519 -2.047 0.886
P 0.649 -1.021 2.019
F 2.234 -0.900 2.283
H 0.448 3.225 0.352
H -1.389 3.357 0.537
H -1.905 0.411 2.090
H -2.713 1.454 0.912
H -2.071 -0.121 0.434
H 1.554 1.159 1.127
H 2.014 -0.666 -0.278
H -0.893 -0.891 -1.022
H 0.074 0.215 -1.965
H 1.638 -1.643 -2.589
H 0.726 -2.757 -1.561
H -0.011 -2.085 -3.022

22
product, -0.11 eV relative to the reactant
C -0.623 2.755 1.190
C -0.565 1.624 0.467
C -1.810 1.039 -0.135
C 0.745 0.981 0.318
C 1.102 -0.173 -0.282
C 0.283 -1.195 -1.011
C 1.110 -1.900 -2.081
O -0.954 -1.504 2.144
P 0.248 -0.847 2.639
F 1.485 -1.811 2.420
H 0.267 3.182 1.630
H -1.558 3.272 1.350
H -1.966 0.015 0.203
H -2.675 1.633 0.154
H -1.753 1.030 -1.223
H 1.551 1.534 0.789
H 2.156 -0.425 -0.207
H -0.081 -1.931 -0.287
H -0.599 -0.749 -1.461
H 1.478 -1.190 -2.822
H 1.974 -2.397 -1.639
H 0.519 -2.652 -2.600

Bond lengths, start to saddle to product (Å; atoms in order): C4–P9 1.86, 2.05, 3.00; C5–O8 1.46, 2.07, 3.45


CO[C@]1(C)C(=S)[C@@H]1C → C/C=C1\SC1(C)OC ([1,3] shift of a group)

18
reactant, positions in Å
C 2.242 -0.355 -0.184
O 0.904 -0.815 -0.053
C -0.044 0.153 -0.380
C -0.180 0.477 -1.842
C -0.296 1.185 0.648
S 0.255 2.402 1.530
C -1.308 0.129 0.488
C -1.503 -0.879 1.593
H 2.502 -0.176 -1.228
H 2.393 0.562 0.389
H 2.877 -1.142 0.211
H -0.981 1.196 -1.999
H 0.738 0.911 -2.236
H -0.405 -0.434 -2.397
H -2.203 0.416 -0.054
H -2.112 -0.451 2.389
H -0.542 -1.172 2.009
H -2.000 -1.771 1.215

18
transition state, 0.36 eV above the reactant
C 2.140 -0.653 0.215
O 1.330 -0.543 -0.956
C 0.205 0.181 -0.904
C -0.555 0.047 -2.187
C -0.064 1.181 0.088
S 0.869 2.242 0.927
C -1.112 0.303 0.475
C -1.314 -0.088 1.906
H 2.583 0.305 0.478
H 1.535 -1.015 1.046
H 2.902 -1.382 -0.036
H -1.477 0.619 -2.168
H 0.079 0.453 -2.977
H -0.757 -0.996 -2.415
H -1.911 0.081 -0.216
H -1.942 0.658 2.399
H -0.365 -0.101 2.439
H -1.806 -1.054 1.991

18
product, -0.64 eV relative to the reactant
C 2.177 -0.970 -0.128
O 1.507 -0.417 -1.253
C 0.432 0.388 -1.005
C -0.208 0.792 -2.300
C -0.322 0.325 0.225
S 0.604 1.802 0.293
C -1.188 -0.374 0.950
C -1.678 0.081 2.293
H 2.625 -0.177 0.471
H 1.493 -1.549 0.491
H 2.948 -1.615 -0.534
H -1.039 1.466 -2.115
H 0.525 1.280 -2.938
H -0.569 -0.102 -2.808
H -1.552 -1.306 0.536
H -2.258 1.000 2.202
H -0.845 0.289 2.963
H -2.310 -0.672 2.757

Bond lengths, start to saddle to product (Å; atoms in order): C3–C7 1.53, 1.91, 2.65; C3–S6 2.96, 2.84, 1.93


CCCC(S)CC → CC/C=C\CC.S (loss of hydrogen sulfide)

21
reactant, positions in Å
C 0.126 -2.141 2.186
C -0.281 -1.288 0.991
C 0.310 0.112 1.076
C -0.073 1.057 -0.063
S -1.837 1.526 -0.021
C 0.359 0.546 -1.435
C 0.298 1.597 -2.532
H -0.224 -1.694 3.115
H 1.211 -2.231 2.249
H -0.289 -3.144 2.118
H -1.369 -1.222 0.952
H 0.042 -1.774 0.069
H 1.402 0.034 1.088
H 0.013 0.569 2.023
H 0.422 2.017 0.116
H -2.324 0.348 -0.428
H 1.383 0.172 -1.340
H -0.260 -0.311 -1.709
H -0.716 1.976 -2.648
H 0.946 2.442 -2.295
H 0.621 1.183 -3.485

21
transition state, 2.96 eV above the reactant
C 0.267 -2.018 2.218
C 0.458 -1.453 0.817
C 0.708 0.040 0.856
C 0.599 0.851 -0.296
S -1.697 1.829 0.939
C 0.056 0.419 -1.604
C -0.483 1.547 -2.468
H -0.598 -1.564 2.698
H 1.139 -1.816 2.841
H 0.116 -3.095 2.190
H -0.429 -1.665 0.219
H 1.294 -1.956 0.323
H 1.475 0.362 1.558
H -0.302 0.606 1.310
H 1.011 1.852 -0.248
H -2.219 0.771 0.299
H 0.900 -0.072 -2.115
H -0.688 -0.364 -1.462
H -1.337 2.011 -1.979
H 0.276 2.314 -2.623
H -0.788 1.173 -3.444

21
product, +0.80 eV relative to the reactant
C 0.183 -1.752 2.210
C 0.660 -1.490 0.783
C 1.192 -0.098 0.613
C 1.036 0.702 -0.448
S -2.478 1.224 1.296
C 0.292 0.390 -1.713
C -0.426 1.613 -2.274
H -0.630 -1.080 2.480
H 0.996 -1.597 2.920
H -0.171 -2.775 2.324
H -0.149 -1.681 0.077
H 1.452 -2.202 0.536
H 1.778 0.279 1.446
H -1.232 0.924 0.900
H 1.507 1.680 -0.413
H -3.013 0.256 0.545
H 1.001 0.020 -2.458
H -0.420 -0.418 -1.546
H -1.155 2.000 -1.563
H 0.285 2.410 -2.490
H -0.949 1.371 -3.199

Bond lengths, start to saddle to product (Å; atoms in order): C3–H14 1.09, 1.24, 2.65; C4–S5 1.83, 2.78, 3.96; S5–H14 2.92, 1.89, 1.34